Calculated reactions (gas phase, no zero-point energy; relative to separate molecules; from a machine-learned potential, ±1.6 kJ/mol)

{
  "reactant": "C1=CCC=C1.O=C=O",
  "reactions_kj_mol": [
    {
      "product": "O=C1O[C@@H]2C=C[C@H]1C2",
      "barrier": 165,
      "type": "[4+2] cycloaddition"
    },
    {
      "product": "O=C1O[C@@H]2C=CC[C@H]12",
      "barrier": 204,
      "type": "[2+2] cycloaddition"
    },
    {
      "product": "O=C(O)C1C=CC=C1",
      "barrier": 205,
      "type": "addition"
    },
    {
      "product": "O=C1O[C@@H]2[C@@H]3C[C@H]1[C@@H]32",
      "barrier": 309
    },
    {
      "product": "O=C(O)C1=CCC=C1",
      "barrier": 311,
      "type": "addition"
    }
  ]
}